[1,2] hydrogen shift, calculated barrier (gas phase, electronic energies; closed-shell steps only; machine-learned potential, ±0.5 kcal/mol)

barrier in kcal/mol
[O-]/C=C\c1ccco1>>O/[C-]=C\c1ccco1  74
CO/C=C\[O-]>>CO/C=[C-]\O  70
C=C(C)/C=C\[O-]>>C=C(C)/C=[C-]\O  74
[O-]/C=C\Cl>>O/[C-]=C\Cl  68
CC(N)C#CBr>>C/C(N)=C/[C]Br  56
CC(=O)O/C=C\[O-]>>CC(=O)O/C=[C-]\O  73
CCOCB1CS1>>CCOC[BH-]1C=[S+]1  55
C/C=C\[O-]>>C/C=[C-]\O  70
CC1CC(N)(N)CCO1>>CC1CC(N)(N)C[CH-][OH+]1  101
CCC1(C(=O)F)C=NN1>>CCC1(C(=O)F)C=[NH+][N-]1  70
C=C[O-]>>C[C-]=O  66
[O-]/C=C\C(F)(F)F>>O/[C-]=C\C(F)(F)F  74
CC#C/C=C/[O-]>>C=C/[C-]=C\C=O  64
[O-]/C=C/c1ccc(F)cc1>>O/[C-]=C/c1ccc(F)cc1  71
[O-]/C=C\OC(F)(F)F>>O/[C-]=C\OC(F)(F)F  72
Nc1ccc(/C=C/[O-])cc1>>Nc1ccc(/C=[C-]/O)cc1  70